Reactions found by calculation (electronic energies, gas phase; relative to separate molecules; products apart, ions in contact; closed-shell steps only)

C[C@@:2](C=[CH2:1])(CF)[C@@H:3](C)C=[S:4] → C/[C:2](=C\[CH2:1][S:4]/C=[CH:3]\C)CF ([3,3] sigmatropic shift): broken C2-C3; formed C1-S4; barrier 33.6 ± 0.7 kcal/mol; reaction energy -2.7 ± 0.7 kcal/mol

C=C[C@@:1](CF)([CH3:2])[C@@H:3](C)C=[S:4] → C/[CH:3]=C\[SH:4].C=C[C:1](CF)=[CH2:2] (fragmentation): broken C1-C3, C2-H5; formed S4-H5; barrier 43.9 ± 0.7 kcal/mol; reaction energy 19.9 ± 0.7 kcal/mol

C[C@](CF)([CH:2]=[CH2:1])[C@@H:3](C)C=[S:4] → CC1(CF)[CH2:2][CH2:1][S:4]C=[C:3]1C (rearrangement): broken C3-H5; formed C1-S4, C2-H5; barrier 55.5 ± 0.7 kcal/mol; reaction energy -24.6 ± 0.7 kcal/mol

C[C@H]([C@:2](C=[CH2:1])(CF)[CH3:3])[CH:4]=[S:5] → C[C@@H]1[C:2](CF)=C[CH2:1][S:5][C@@H:4]1[CH3:3] (rearrangement): broken C2-C3; formed C1-S5, C3-C4; barrier 72.6 ± 0.7 kcal/mol; reaction energy -22.8 ± 0.7 kcal/mol

N#CCC[S:1](=O)(Cl)=[O:2].c1cc[nH:3]c1 → N#CCC[S:1](=O)(Cl)([OH:2])[n:3]1cccc1 (addition): broken N3-H4; formed S1-N3, O2-H4; barrier 57.2 ± 0.9 kcal/mol; reaction energy 41.5 ± 0.9 kcal/mol

N#CC[CH2:1][S:2](=O)(=O)Cl.c1cc[nH:3]c1 → N#CC[CH2:1][NH+:3]1C=CC=C1.O=[S:2]([O-])Cl (substitution at carbon): broken C1-S2; formed C1-N3; barrier 62.1 ± 0.9 kcal/mol; reaction energy 2.5 ± 0.9 kcal/mol

COc1ccc(C[S:1](=O)(=[O:2])[Cl:3])cc1.[PH3:4] → COc1ccc(C[S:1](=O)([OH:2])=[PH:4])cc1.[ClH:3] (exchange): broken S1-Cl3, P4-H5, P4-H6; formed S1-P4, O2-H6, Cl3-H5; barrier 67.5 ± 2.2 kcal/mol; reaction energy 18.7 ± 1.0 kcal/mol

COc1ccc(C[S:1](=O)(Cl)=[O:2])cc1.[PH3:3] → COc1ccc(C[S:1](=O)(Cl)([OH:2])[PH2:3])cc1 (addition): broken P3-H4; formed S1-P3, O2-H4; barrier 67.5 ± 2.2 kcal/mol; reaction energy 20.9 ± 1.0 kcal/mol

COc1ccc(C[S:1](=O)(Cl)=[O:2])cc1.[PH3:3] → COc1ccc(C[SH:1](=O)(Cl)[O:2][PH2:3])cc1 (addition): broken P3-H4; formed S1-H4, O2-P3; barrier 75.1 ± 1.0 kcal/mol; reaction energy 30.5 ± 1.0 kcal/mol

C=C1CC(=N)[C@@H:1]2[O:2][C@H:3]12 → C=C1CC(=N)[C:1](=[O:2])[CH2:3]1 (rearrangement): broken C1-H4, O2-C3; formed C3-H4; barrier 54.0 ± 2.1 kcal/mol; reaction energy -23.2 ± 0.6 kcal/mol

C=C1C[C:1](=N)[C@@H:2]2[O:3][C@H:4]12 → C=C1C[C:1](=N)[O:3][CH:2]=[CH:4]1 (rearrangement): broken C1-C2, O3-C4; formed C1-O3; barrier 58.4 ± 2.1 kcal/mol; reaction energy -20.5 ± 0.6 kcal/mol

C=C1[C@H]2O[C@H]2[C:2](=[NH:3])[CH2:1]1 → C=C1[C@H]2O[C@H]2[C@@H:2]2[C@H:1]1[NH:3]2 (rearrangement): broken C1-H4; formed C1-N3, C2-H4; barrier 71.7 ± 2.1 kcal/mol; reaction energy 19.8 ± 0.6 kcal/mol

C=C1[C@H]2O[C@H]2[C:2](=[NH:3])[CH2:1]1 → C=C([C@H]1O[C@H]1[C:2]#[N:3])[CH3:1] (rearrangement): broken C1-C2, N3-H4; formed C1-H4; barrier 93.8 ± 0.6 kcal/mol; reaction energy 2.4 ± 0.6 kcal/mol

CC[OH:3].O=[S:1](=O)(CCO)[Cl:2] → CC[O:3][S:1](=O)(=O)CCO.[ClH:2] (exchange): broken S1-Cl2, O3-H4; formed S1-O3, Cl2-H4; barrier 38.5 ± 0.7 kcal/mol; reaction energy -10.0 ± 0.7 kcal/mol

CC[OH:3].O=[S:1](Cl)(CCO)=[O:2] → CC[O:3][S:1](=O)(Cl)(CCO)[OH:2] (addition): broken O3-H4; formed S1-O3, O2-H4; barrier 41.8 ± 0.8 kcal/mol; reaction energy 33.0 ± 0.7 kcal/mol

CC[OH:4].O=[S:1](CCO)(=[O:2])[Cl:3] → CC[O+:4]=[S:1](=O)(CCO)[OH:2].[Cl-:3] (exchange): broken S1-Cl3, O4-H5; formed S1-O4, O2-H5; barrier 49.5 ± 0.7 kcal/mol; reaction energy 29.2 ± 0.7 kcal/mol

O=[S:1](Cl)(CCO)=[O:2].OC[CH3:3] → O=[S:1](Cl)(CCO)([OH:2])[CH2:3]CO (addition): broken C3-H4; formed S1-C3, O2-H4; barrier 83.2 ± 0.9 kcal/mol; reaction energy 44.8 ± 0.7 kcal/mol

CPC#C[C:2]#[CH:1].SN[NH:3]C#[C:4]Cl → CPC#C[C:2](=[CH2:1])[C:4](Cl)=C=[N:3]NS (addition): broken N3-H5; formed C1-H5, C2-C4; barrier 26.4 ± 0.8 kcal/mol; reaction energy -59.9 ± 0.8 kcal/mol

C[OH:3].O=[S:1](=O)(COC(F)(F)F)[Cl:2] → C[O:3][S:1](=O)(=O)COC(F)(F)F.[ClH:2] (exchange): broken S1-Cl2, O3-H4; formed S1-O3, Cl2-H4; barrier 35.6 ± 0.8 kcal/mol; reaction energy -11.6 ± 0.8 kcal/mol

C[OH:3].O=[S:1](Cl)(COC(F)(F)F)=[O:2] → C[O:3][S:1](=O)(Cl)(COC(F)(F)F)[OH:2] (addition): broken O3-H4; formed S1-O3, O2-H4; barrier 40.0 ± 0.9 kcal/mol; reaction energy 30.3 ± 0.8 kcal/mol

C[OH:4].O=[S:2](Cl)([CH2:1]OC(F)(F)F)=[O:3] → C[O:4][CH2:1]OC(F)(F)F.O=[S:2](Cl)[OH:3] (exchange): broken C1-S2, O4-H5; formed C1-O4, O3-H5; barrier 48.5 ± 0.8 kcal/mol; reaction energy -7.2 ± 0.8 kcal/mol

NC(=O)C[S:1](=O)(=O)[Cl:2].[NH3:3] → NC(=O)C[S:1](=O)(=O)[NH2:3].[ClH:2] (exchange): broken S1-Cl2, N3-H4; formed S1-N3, Cl2-H4; barrier 33.8 ± 0.6 kcal/mol; reaction energy -6.0 ± 0.6 kcal/mol

NC(=O)C[S:1](=O)(Cl)=[O:2].[NH3:3] → NC(=O)C[S:1](=O)(Cl)([OH:2])[NH2:3] (addition): broken N3-H4; formed S1-N3, O2-H4; barrier 52.1 ± 0.7 kcal/mol; reaction energy 39.3 ± 0.7 kcal/mol

NC(=O)C[S:1](=O)(=[O:2])[Cl:3].[NH3:4] → NC(=O)C[S:1](=O)([OH:2])=[NH:4].[ClH:3] (exchange): broken S1-Cl3, N4-H5, N4-H6; formed S1-N4, O2-H5, Cl3-H6; barrier 54.3 ± 0.7 kcal/mol; reaction energy 19.0 ± 0.6 kcal/mol